Calculated start, saddle point and product (gas phase, no zero-point energy; ±3 kJ/mol)

NC1=C([SiH3])CCCC1=O → N=C1C(=O)CCCC1[SiH3] ([1,3] hydrogen shift)

Reactant (Å):
N 0.58 2.19 -0.70
C 0.45 0.88 -0.30
C -0.66 0.30 0.21
Si -2.22 1.23 0.60
C -0.70 -1.19 0.49
C 0.30 -1.96 -0.35
C 1.69 -1.37 -0.17
C 1.71 0.10 -0.50
O 2.73 0.67 -0.86
H 1.54 2.49 -0.79
H -0.05 2.87 -0.31
H -2.02 2.69 0.52
H -2.67 0.90 1.97
H -3.29 0.85 -0.34
H -0.50 -1.38 1.55
H -1.71 -1.57 0.31
H 0.01 -1.90 -1.40
H 0.30 -3.02 -0.08
H 2.45 -1.86 -0.77
H 1.99 -1.47 0.88

Transition state (Å), 279 kJ/mol above it:
N 0.72 1.64 1.59
C 0.60 0.89 0.52
C -0.55 0.07 0.64
Si -2.20 0.88 0.37
C -0.43 -1.36 0.11
C 0.99 -1.62 -0.41
C 1.45 -0.52 -1.36
C 1.53 0.81 -0.65
O 2.26 1.73 -0.97
H 1.21 2.53 1.50
H -0.37 0.89 1.90
H -3.23 0.18 1.16
H -2.61 0.81 -1.05
H -2.13 2.30 0.79
H -1.14 -1.54 -0.71
H -0.68 -2.08 0.89
H 1.03 -2.59 -0.91
H 1.67 -1.67 0.44
H 0.73 -0.41 -2.18
H 2.42 -0.73 -1.80

Product (Å), at +28 kJ/mol:
N 0.28 2.40 0.27
C 0.48 1.15 0.14
C -0.48 0.16 0.74
Si -2.16 0.96 1.06
C -0.56 -1.13 -0.09
C 0.83 -1.71 -0.33
C 1.67 -0.75 -1.16
C 1.70 0.65 -0.62
O 2.63 1.40 -0.81
H 1.05 2.91 -0.16
H -0.07 -0.12 1.72
H -3.07 -0.12 1.48
H -2.67 1.55 -0.20
H -2.11 1.97 2.13
H -1.04 -0.92 -1.05
H -1.19 -1.85 0.43
H 0.76 -2.67 -0.84
H 1.31 -1.90 0.63
H 1.22 -0.67 -2.16
H 2.69 -1.09 -1.30

Bond lengths, start to saddle to product (Å; atoms in order): N1–H11 1.00, 1.36, 2.93; C3–H11 2.69, 1.52, 1.10


CC(C)(F)C(=N)C(C)(O)Cl → CC(=O)C(N)(Cl)C(C)(C)F

Reactant (Å):
C 1.85 -0.19 1.27
C 0.78 -0.59 0.26
C 1.35 -1.38 -0.91
F -0.09 -1.44 0.92
C 0.03 0.64 -0.24
N 0.59 1.55 -0.92
C -1.45 0.89 0.07
C -2.42 -0.24 -0.21
O -1.88 2.00 -0.60
Cl -1.44 1.22 1.88
H 1.38 0.30 2.12
H 2.57 0.49 0.81
H 2.37 -1.08 1.60
H 0.55 -1.68 -1.58
H 1.84 -2.27 -0.53
H 2.07 -0.79 -1.46
H 1.58 1.37 -1.08
H -2.26 -1.08 0.45
H -2.30 -0.54 -1.25
H -3.42 0.16 -0.07
H -1.08 2.49 -0.86

Transition state (Å), 78 kJ/mol above it:
C 1.84 -0.23 1.27
C 0.78 -0.61 0.26
C 1.35 -1.31 -0.97
F -0.07 -1.52 0.86
C -0.02 0.59 -0.19
N 0.50 1.59 -0.80
C -1.53 0.86 -0.12
C -2.54 -0.25 -0.14
O -1.79 1.93 -0.76
Cl -1.28 1.23 1.92
H 1.37 0.23 2.13
H 2.56 0.47 0.83
H 2.37 -1.13 1.57
H 0.56 -1.59 -1.66
H 1.87 -2.21 -0.64
H 2.06 -0.66 -1.49
H 1.49 1.72 -0.91
H -2.29 -1.04 0.55
H -2.59 -0.64 -1.16
H -3.51 0.18 0.11
H -0.48 2.21 -1.00

Product (Å), at -34 kJ/mol:
C 1.99 -0.43 0.99
C 0.67 -0.56 0.26
C 0.87 -1.04 -1.17
F -0.08 -1.53 0.93
C -0.13 0.76 0.27
N 0.64 1.79 -0.31
C -1.51 0.71 -0.44
C -2.45 -0.42 -0.14
O -1.80 1.61 -1.19
Cl -0.62 1.13 2.02
H 1.84 -0.06 2.00
H 2.67 0.23 0.45
H 2.45 -1.42 1.04
H -0.09 -1.20 -1.67
H 1.40 -1.99 -1.14
H 1.44 -0.31 -1.73
H 1.36 2.12 0.31
H -2.53 -0.59 0.93
H -2.08 -1.34 -0.58
H -3.42 -0.17 -0.57
H 0.04 2.55 -0.61

Changing bonds at start, saddle and product (Å; atoms numbered as listed): C7–Cl10 1.85, 2.08, 2.65; O9–H21 0.97, 1.36, 2.14; C5–Cl10 2.65, 2.54, 1.85; N6–H21 1.92, 1.18, 1.01


CO[C@@H](C)C#C[C@H](C)F → C=O.CC=C=CC(C)F (loss of formaldehyde)

Reactant (Å):
C 2.56 -1.01 -1.13
O 2.51 0.05 -0.19
C 1.46 -0.11 0.74
C 1.65 0.96 1.81
C 0.14 -0.01 0.11
C -0.94 0.06 -0.42
C -2.26 0.15 -1.04
C -3.36 0.39 -0.03
F -2.53 -1.04 -1.72
H 3.42 -0.82 -1.77
H 1.65 -1.05 -1.74
H 2.69 -1.97 -0.62
H 1.54 -1.10 1.21
H 2.61 0.82 2.30
H 1.63 1.95 1.34
H 0.85 0.90 2.54
H -2.26 0.93 -1.80
H -3.19 1.33 0.48
H -3.37 -0.42 0.70
H -4.32 0.43 -0.54

Transition state (Å), 198 kJ/mol above it:
C 1.94 -0.72 -1.05
O 2.32 -0.51 0.17
C 1.12 -0.03 1.46
C 1.75 1.23 1.96
C -0.09 0.00 0.79
C -0.49 -0.18 -0.41
C -1.68 -0.19 -1.28
C -2.96 0.02 -0.51
F -1.74 -1.41 -1.94
H 2.21 0.03 -1.80
H 0.59 -0.49 -1.07
H 1.91 -1.76 -1.40
H 1.27 -0.90 2.08
H 2.81 1.06 2.11
H 1.62 2.03 1.24
H 1.29 1.52 2.90
H -1.57 0.57 -2.06
H -2.95 0.99 -0.02
H -3.06 -0.76 0.25
H -3.81 -0.03 -1.19

Product (Å), at +23 kJ/mol:
C 3.23 -0.78 -0.34
O 3.96 -0.46 0.57
C 0.56 -0.12 1.22
C 1.16 1.16 1.74
C 0.03 -0.25 0.03
C -0.51 -0.35 -1.16
C -1.96 -0.08 -1.45
C -2.81 0.18 -0.24
F -2.46 -1.20 -2.13
H 2.89 -0.05 -1.09
H 0.10 -0.65 -2.01
H 2.88 -1.81 -0.46
H 0.58 -0.99 1.87
H 2.22 1.01 1.96
H 1.06 1.96 1.01
H 0.66 1.46 2.66
H -2.03 0.74 -2.16
H -2.49 1.08 0.26
H -2.74 -0.66 0.46
H -3.85 0.30 -0.55

Bond lengths, start to saddle to product (Å; atoms in order): C1–H11 1.09, 1.36, 3.55; O2–C3 1.41, 1.83, 3.48; C6–H11 3.11, 1.30, 1.08